Lowest calculated barriers found (gas phase, no zero-point energy; relative to the pair in contact; products in contact)

Reactions of CS.[S-]c1ccco1
1. CSc1ccco1.[SH-]; activation energy 47.4 ± 0.6 kcal/mol, reaction energy 9.9 ± 0.6 kcal/mol

---

Reactions of C=[N+]([O-])[O-].CN(C)/C=C/CCO
1. C[N+](C)=CC(CCO)CN([O-])[O-]; activation energy 28.6 ± 0.9 kcal/mol, reaction energy 25.1 ± 2.3 kcal/mol  (addition)
2. CC[N+](=O)[O-].C[N-]/C=C/CCO; activation energy 82.1 ± 0.9 kcal/mol, reaction energy 5.4 ± 0.8 kcal/mol  (substitution at carbon)
3. C=CN(C)C.[O-][N+]([O-])=CCCO; activation energy 103.7 ± 0.9 kcal/mol, reaction energy 5.2 ± 0.8 kcal/mol

---

Reactions of CC#N.CSCN=C=[N-]
1. CN=C=NCSC.[C-]#N; activation energy 52.5 ± 0.7 kcal/mol, reaction energy 32.6 ± 0.6 kcal/mol  (substitution at carbon)

---

Reactions of CO.[C-]#CCC#N
1. CO/C=[C-]/CC#N; activation energy 26.5 ± 0.5 kcal/mol, reaction energy -0.2 ± 0.5 kcal/mol  (addition)

---

Reactions of C=[N+]([O-])[O-].CC(=O)OC1=CC(=O)OC1=O
1. C=[N+]([O-])OC(C)=O.O=C1C=C([O-])C(=O)O1; activation energy 2.8 ± 1.1 kcal/mol, reaction energy -12.6 ± 1.1 kcal/mol  (substitution at carbon)
2. CC(=O)C[N+](=O)[O-].O=C1C=C([O-])C(=O)O1; activation energy 7.7 ± 1.1 kcal/mol, reaction energy -23.0 ± 1.1 kcal/mol  (substitution at carbon)
3. C=[N+]([O-])OC1(OC(C)=O)C=C([O-])OC1=O; activation energy 8.2 ± 1.1 kcal/mol, reaction energy 5.9 ± 1.1 kcal/mol  (addition)
4. CC(=O)O/C(=C/C(=O)C[N+](=O)[O-])C(=O)[O-]; activation energy 9.1 ± 1.1 kcal/mol, reaction energy -12.6 ± 1.1 kcal/mol
5. C=C([O-])OC1=CC(=O)OC1=O.C[N+](=O)[O-]; activation energy 18.4 ± 1.1 kcal/mol, reaction energy -1.7 ± 1.1 kcal/mol  (hydrogen transfer between molecules)